Calculated reaction energies (gas phase, no zero-point energy; reactants and products apart; closed-shell steps only; from a machine-learned potential)

reaction, reaction energy (kcal/mol)
CCC(C)(CO)OCN -> C=C(CC)CO.NCO | +16.1 ± 0.6
CCC(C)(CO)OCN -> CC/C(C)=C\O.NCO | +11.8 ± 0.6
CCC(C)(CO)OCN -> C=O.CCC(C)(N)CO | +11.4 ± 0.6
CCC(C)(CO)OCN -> C/C=C(\C)OCN.CO | +24.0 ± 0.6
CCC(C)(CO)OCN -> C=O.CCC(C)OCN | +18.1 ± 0.6
CCN/C(NC)=C(\C)CC -> CC/N=C(\NC)C(C)CC | -7.0 ± 0.7
CCN/C(NC)=C(\C)CC -> CC[C@]1(C)CCN[C@H]1NC | -9.6 ± 0.7
CON(CN)N(C)C -> C=N.CONN(C)C | +24.8 ± 0.6
C[C@](S)(Cl)C[C@@H]1CC12CC2 -> CC(=S)CC1CC12CC2.Cl | +14.4 ± 0.7
COC(=S)CO.CSC(=O)CS -> COC(=S)COC(O)(CS)SC | +3.9 ± 0.8
COC(=S)CO.CSC(=O)CS -> COC(CO)SSCC(=O)SC | -11.6 ± 0.8
COC(=S)CO.CSC(=O)CS -> COC(S)(CO)CSC(=O)CS | -4.8 ± 0.8
CCC(C)C(=C=O)CO -> C=O.CCC(C)C#CO | +50.0 ± 0.4
CCC(C)C(=C=O)CO -> C=O.CCC(C)C=C=O | +19.4 ± 0.4
CCC(C)C(=C=O)CO -> C[C@H]1CCC(=O)[C@@H]1CO | -24.9 ± 0.4
CCC(C)C(=C=O)CO -> CC[C@H](C)[C@@H]1COC1=O | -17.5 ± 0.4
CCC(C)C(=C=O)CO -> CC[C@H](C)[C@H]1COC1=O | -16.9 ± 0.4
CCC(C)C(=C=O)CO -> CC1CCC(O)=C1CO | -11.6 ± 0.4
CCC(C)C(=C=O)CO -> C=CCC.OC#CCO | +57.3 ± 0.4
CNC[C@]1(Br)O[C@]1(C)OC -> CNCC(Br)(OC)C(C)=O | -18.5 ± 0.7
CNC[C@]1(Br)O[C@]1(C)OC -> CN/C=C(\Br)C(C)(O)OC | -16.7 ± 0.7
CNC[C@]1(Br)O[C@]1(C)OC -> CN/C=C\Br.COC(C)=O | -18.6 ± 0.7
CNC[C@]1(Br)O[C@]1(C)OC -> CN/C=C(/Br)C(C)(O)OC | -15.2 ± 0.7
CNC[C@]1(Br)O[C@]1(C)OC -> C=C1OC1(Br)CNC.CO | +33.6 ± 0.7
CN(F)C(N)=O.C[C@H]1C(=O)[C@H]1N -> C[C@H]1C(=O)[C@H]1N[C@@](N)(O)N(C)F | +3.8 ± 0.8
C[C@]12C(F)=C1[C@]2(C)F -> CC1=C(F)[C@H]2C[C@@]12F | -21.4 ± 0.6
C[C@]12C(F)=C1[C@]2(C)F -> CC1=C(F)C/1=C(/C)F | -8.6 ± 0.6
C[C@]12C(F)=C1[C@]2(C)F -> CC1=C(F)C(C)=C1F | -7.2 ± 0.6
C/C([SiH3])=C1\CSN=C[SiH2]1 -> C/C([SiH3])=C1\[CH-][S+]=NC[SiH2]1 | +14.9 ± 0.6
C/C([SiH3])=C1\CSN=C[SiH2]1 -> C/C([SiH3])=C1\C[S+]=NC[SiH-]1 | +41.2 ± 2.1
CC(N)=C=C=S.COC1CCN1 -> CO[C@H]1CCN1[C@](C)(N)C=C=S | -18.5 ± 0.8
CC(C)[SiH2]O.NC(=S)N=O -> CC(C)[SiH](O)N([O-])C(=[NH2+])S | -47.0 ± 0.7
CC(C)[SiH2]O.NC(=S)N=O -> CC(C)[SiH](O)O/N=C(\N)S | -66.6 ± 0.7
CC(C)[SiH2]O.NC(=S)N=O -> CC(C)[SiH2]OC([NH3+])([S-])N=O | +7.5 ± 0.7
CC(C)[SiH2]O.NC(=S)N=O -> CC(C)[SiH2]OS/C(N)=N/O | -12.4 ± 0.7